Calculated start, saddle point and product (electronic energies, gas phase; from a machine-learned potential, ±0.7 kcal/mol)

C[C@H]1N[C@@H](C)C(=S)[C@]1(C)[SiH3] → C[C@H]1N[C@@H](C)[C@H]2S[SiH2][C@]12C

Reactant (Å):
C 2.4 -0.9 -1.6
C 1.6 -0.2 -0.5
N 0.9 -1.1 0.3
C -0.1 -0.3 1.1
C -1.1 -1.2 1.8
C -0.7 0.6 -0.0
C -1.9 -0.0 -0.7
Si -1.1 2.3 0.6
C 0.5 0.7 -1.0
S 0.5 1.6 -2.4
H 1.7 -1.5 -2.2
H 3.2 -1.5 -1.2
H 2.9 -0.2 -2.3
H 2.3 0.5 0.0
H 1.5 -1.6 1.0
H 0.5 0.3 1.8
H -1.8 -0.6 2.3
H -1.5 -1.9 1.2
H -0.5 -1.7 2.6
H -2.2 0.6 -1.6
H -2.7 -0.1 -0.1
H -1.7 -1.0 -1.1
H -1.8 3.1 -0.4
H -2.0 2.1 1.8
H 0.1 3.0 1.0

Transition state (Å), 53.4 kcal/mol above it:
C 2.3 -0.5 -1.4
C 1.6 0.0 -0.2
N 0.8 -1.0 0.5
C -0.3 -0.4 1.2
C -1.3 -1.4 1.7
C -0.9 0.5 0.0
C -1.8 -0.2 -1.0
Si -1.0 2.2 0.4
C 0.4 1.1 -0.6
S 0.3 1.8 -2.2
H 1.6 -1.0 -2.1
H 3.0 -1.2 -1.1
H 2.8 0.3 -1.9
H 2.3 0.6 0.5
H 1.4 -1.5 1.1
H -0.0 0.3 2.0
H -2.2 -1.0 2.2
H -1.6 -2.1 0.9
H -0.8 -2.0 2.5
H -1.9 0.4 -1.8
H -2.8 -0.4 -0.5
H -1.4 -1.2 -1.3
H -1.5 3.4 -0.3
H -0.7 2.5 1.8
H 0.7 2.0 0.1

Product (Å), at -3.4 kcal/mol:
C 1.7 -0.8 -1.7
C 1.6 -0.2 -0.3
N 0.9 -1.0 0.6
C -0.2 -0.3 1.3
C -1.2 -1.3 1.9
C -0.6 0.6 0.2
C -1.4 -0.2 -0.9
Si -1.2 2.4 0.0
C 0.8 1.1 -0.2
S 0.4 2.4 -1.4
H 0.8 -1.0 -2.2
H 2.3 -1.7 -1.7
H 2.3 -0.1 -2.4
H 2.6 0.1 0.0
H 1.6 -1.4 1.3
H 0.2 0.3 2.1
H -2.1 -0.8 2.3
H -1.6 -1.9 1.1
H -0.8 -1.9 2.6
H -1.4 0.4 -1.9
H -2.4 -0.3 -0.6
H -1.0 -1.2 -1.0
H -2.5 2.7 -0.5
H -0.8 3.3 1.2
H 1.2 1.6 0.6

Bond lengths, start to saddle to product (Å; atoms in order): Si8–H25 1.48, 1.72, 2.53; Si8–S10 3.46, 2.91, 2.16; C9–H25 3.10, 1.22, 1.10


C/[O+]=C(/O)CCc1ccccc1 → C[OH+]C(=O)CCc1ccccc1 ([1,3] hydrogen shift)

Reactant (Å):
C -1.9 0.6 -0.8
C -0.8 1.1 -1.7
O -0.9 2.4 -1.9
O 0.2 0.5 -2.2
C 0.4 -0.9 -2.0
C -1.6 0.8 0.7
C -0.3 0.2 1.1
C -0.3 -1.2 1.5
C 0.9 -1.8 1.8
C 2.1 -1.1 1.7
C 2.1 0.2 1.4
C 0.9 0.9 1.1
H -2.8 1.0 -1.1
H -2.0 -0.5 -1.0
H -0.1 2.7 -2.4
H -0.5 -1.5 -2.4
H 0.5 -1.1 -1.0
H 1.2 -1.2 -2.6
H -2.4 0.5 1.2
H -1.5 1.9 0.8
H -1.2 -1.7 1.6
H 0.9 -2.8 2.1
H 3.0 -1.6 2.0
H 3.0 0.8 1.3
H 0.9 1.9 0.8

Transition state (Å), 49.6 kcal/mol above it:
C -1.7 0.4 -0.9
C -0.7 1.1 -1.7
O -0.4 2.3 -1.6
O -0.1 0.7 -2.8
C 0.5 -0.7 -3.0
C -1.6 0.8 0.6
C -0.4 0.2 1.3
C -0.5 -1.1 1.8
C 0.6 -1.7 2.4
C 1.8 -1.0 2.5
C 1.9 0.3 1.9
C 0.8 0.8 1.3
H -2.7 0.6 -1.3
H -1.5 -0.7 -1.0
H 0.3 1.8 -2.7
H -0.3 -1.4 -2.9
H 1.3 -0.8 -2.3
H 0.8 -0.6 -4.1
H -2.5 0.4 1.1
H -1.6 1.9 0.7
H -1.4 -1.6 1.8
H 0.6 -2.7 2.9
H 2.7 -1.5 3.0
H 2.9 0.8 2.0
H 0.9 1.8 0.9

Product (Å), at +19.7 kcal/mol:
C -1.9 0.7 -0.9
C -0.8 1.5 -1.6
O -0.5 2.6 -1.7
O 0.2 0.4 -2.4
C 0.6 -0.9 -1.9
C -1.8 0.8 0.6
C -0.5 0.2 1.1
C -0.4 -1.2 1.3
C 0.8 -1.8 1.7
C 1.9 -1.1 1.7
C 1.9 0.3 1.5
C 0.7 0.9 1.2
H -2.8 1.3 -1.2
H -2.0 -0.3 -1.2
H 0.9 1.0 -2.7
H -0.2 -1.5 -1.7
H 1.2 -0.7 -1.0
H 1.3 -1.3 -2.7
H -2.6 0.4 1.1
H -1.8 1.9 0.9
H -1.3 -1.8 1.3
H 0.8 -2.9 1.9
H 2.9 -1.5 2.0
H 2.8 0.9 1.6
H 0.7 2.0 1.0

Changing bonds at start, saddle and product (Å; atoms numbered as listed): O3–H15 0.97, 1.35, 2.30; O4–H15 2.22, 1.23, 0.97


CC1=C[C@H](PN)[C@@H]1C#CF → C/C(C=C=CF)=C/C=P/N

Reactant (Å):
C -0.1 1.8 -2.1
C -0.6 0.8 -1.2
C -1.7 0.6 -0.4
C -1.2 -0.7 0.2
P -1.1 -0.6 2.0
N -0.1 -2.0 2.3
C 0.1 -0.5 -0.7
C 1.4 -0.3 -0.1
C 2.5 -0.2 0.4
F 3.6 -0.0 1.0
H 0.8 2.2 -1.8
H 0.0 1.4 -3.1
H -0.8 2.6 -2.2
H -2.6 1.2 -0.3
H -1.8 -1.6 -0.0
H -0.2 0.5 2.1
H 0.9 -1.9 2.0
H -0.1 -2.4 3.2
H 0.1 -1.3 -1.5

Transition state (Å), 21.7 kcal/mol above it:
C -0.2 1.8 -2.3
C -0.5 0.8 -1.3
C -1.5 0.7 -0.4
C -1.0 -0.6 0.3
P -0.7 -0.6 2.1
N -0.4 -2.2 2.3
C 0.3 -0.4 -0.8
C 1.6 -0.0 -0.2
C 1.8 0.2 1.1
F 2.8 0.6 1.8
H 0.7 2.3 -2.1
H -0.1 1.3 -3.3
H -1.0 2.5 -2.4
H -2.4 1.2 -0.2
H -1.5 -1.5 0.0
H 0.8 0.0 1.8
H 0.3 -2.7 1.7
H -0.2 -2.5 3.2
H 0.4 -1.2 -1.5

Product (Å), at -29.1 kcal/mol:
C -0.8 1.4 -2.6
C -0.3 0.7 -1.3
C -1.1 0.6 -0.2
C -0.8 0.1 1.1
P -2.0 -0.2 2.2
N -1.2 -0.8 3.5
C 1.1 0.3 -1.3
C 1.7 -0.7 -0.6
C 2.2 -1.7 0.0
F 2.7 -1.6 1.3
H -0.1 2.2 -2.9
H -0.7 0.6 -3.4
H -1.8 1.7 -2.5
H -2.1 1.0 -0.4
H 0.2 -0.2 1.3
H 2.2 -2.7 -0.3
H -0.2 -1.0 3.6
H -1.7 -1.0 4.3
H 1.8 0.9 -2.0

Changing bonds at start, saddle and product (Å; atoms numbered as listed): C4–C7 1.58, 1.69, 3.06; P5–H16 1.42, 1.67, 5.55; C9–H16 3.16, 1.30, 1.08